[3+2] cycloaddition, calculated (gas phase, no zero-point energy; relative to the pair in contact; machine-learned potential)

barrier in kcal/mol
C[Si](C)(C)C=N.[N-]=[N+]=[N-]>>C[Si](C)(C)C1N=N[N-]N1  28.2 ± 0.6
C[Si](C)(C)C=N.[N-]=[N+]=[N-]>>C[Si](C)(C)C1[N-]N=NN1  28.2 ± 0.7
N=Cc1cccs1.[N-]=[N+]=[N-]>>N=CC1=C[C@@H]2N=N[N-][C@@H]2S1  29.7 ± 0.8
N=CF.[N-]=[N+]=[N-]>>FC1N=N[N-]N1  31.8 ± 0.4
C=N.[N-]=[N+]=[N-]>>C1[N-]N=NN1  32.3 ± 0.4